Computed reactions and their energies (gas phase, no zero-point energy; reactants and products apart; machine-learned potential, ±0.6 kcal/mol)

**BC.O=C=Cc1ccco1**
  CBC1C=CO/C1=C/C=O   ΔE = -22.9 kcal/mol

**NCC1=CCSC1Br**
  NCC1=CSCC1Br   ΔE = -1.8 kcal/mol
  C=C1C=CSC1Br.N   ΔE = 13.2 kcal/mol
  Br[C@@H]1SCC[C@]12CN2   ΔE = 12.9 kcal/mol

**C=C(F)N(C=S)CC**
  CC[N+]1=C(F)CC1[S-]   ΔE = 31.3 kcal/mol
  C=C.C=C(F)/N=C/S   ΔE = 29.6 kcal/mol
  C/C(F)=N\C=S.C=C   ΔE = 21.7 kcal/mol
  C=C=NCC.FC=S   ΔE = 38.6 kcal/mol
  C#CN(C=S)CC.F   ΔE = 33.0 kcal/mol
  C=C.C=C(F)NC=S   ΔE = 24.1 kcal/mol